Computed reactant, transition state and product (gas phase, electronic energies; ±0.6 kcal/mol)

CNC1=C(F)CCCO1 → C=C.C=C(F)C(=O)NC (retro-[4+2] cycloaddition)

Start (Å)
C -2.0 1.9 1.1
N -1.4 0.6 1.4
C -0.5 0.1 0.5
C -0.4 -1.1 0.0
F -1.5 -2.0 0.3
C 0.7 -1.7 -0.7
C 1.9 -0.8 -0.7
C 1.3 0.7 -0.8
O 0.5 1.0 0.3
H -2.7 2.2 1.9
H -1.3 2.6 1.0
H -2.6 1.8 0.2
H -2.1 -0.1 1.6
H 0.4 -1.9 -1.8
H 1.0 -2.7 -0.3
H 2.4 -0.8 0.3
H 2.6 -1.0 -1.5
H 2.1 1.4 -0.8
H 0.8 0.8 -1.8

Saddle point (Å), 44 kcal/mol above the start
C -2.1 1.9 1.1
N -1.6 0.6 1.1
C -0.9 0.1 0.0
C -0.5 -1.3 -0.1
F -0.8 -2.0 1.0
C 0.5 -1.6 -0.9
C 2.0 -0.8 -0.5
C 1.9 0.6 -0.7
O -0.4 0.9 -0.8
H -2.6 2.1 2.0
H -1.3 2.6 0.9
H -2.9 2.0 0.3
H -2.0 -0.1 1.7
H 0.4 -1.3 -1.9
H 0.7 -2.7 -0.9
H 2.1 -1.1 0.6
H 2.7 -1.4 -1.1
H 1.8 1.3 0.1
H 2.1 1.0 -1.7

Product (Å), +6 kcal/mol from the start
C -2.1 2.0 1.5
N -1.9 0.6 1.3
C -1.2 0.1 0.3
C -1.0 -1.4 0.2
F -1.7 -2.1 1.2
C -0.3 -2.0 -0.7
C 3.2 -0.4 -0.9
C 2.5 0.5 -1.7
O -0.7 0.9 -0.5
H -2.6 2.1 2.5
H -1.2 2.5 1.5
H -2.8 2.4 0.8
H -2.3 -0.1 2.0
H 0.2 -1.4 -1.4
H -0.3 -3.1 -0.7
H 2.7 -0.9 -0.1
H 4.2 -0.8 -1.2
H 1.5 0.9 -1.4
H 3.0 1.0 -2.5

Changing bonds at start, saddle and product (Å; atoms numbered as listed): C6–C7 1.53, 1.69, 3.82; C8–O9 1.43, 2.34, 3.42


CC(C)N/C=C(\Br)C=O → CC(C)NC1OC=C1Br (ring closure (ring of 4))

Start (Å)
C 0.5 -1.9 0.7
C -0.2 -1.2 -0.5
C 0.2 -1.8 -1.8
N 0.1 0.2 -0.5
C -0.5 1.1 0.4
C -0.1 2.4 0.6
Br 1.4 3.1 -0.3
C -0.8 3.2 1.5
O -1.8 2.9 2.2
H 0.2 -1.4 1.7
H 1.6 -1.8 0.6
H 0.3 -3.0 0.7
H -1.3 -1.3 -0.3
H -0.4 -1.3 -2.6
H 1.3 -1.7 -2.0
H -0.0 -2.9 -1.8
H 0.9 0.5 -0.9
H -1.3 0.7 0.9
H -0.4 4.3 1.6

Saddle point (Å), 37 kcal/mol above the start
C 0.4 -1.9 1.0
C -0.2 -1.2 -0.1
C 0.2 -1.8 -1.5
N 0.3 0.2 -0.1
C -0.5 1.3 -0.1
C -0.0 2.7 -0.1
Br 1.0 3.4 -1.5
C -0.5 3.1 1.1
O -1.1 2.0 1.7
H 0.1 -1.4 2.0
H 1.5 -1.9 1.0
H 0.0 -2.9 1.0
H -1.3 -1.1 -0.1
H -0.2 -1.2 -2.3
H 1.3 -1.8 -1.6
H -0.2 -2.8 -1.5
H 1.2 0.4 0.1
H -1.6 1.1 -0.3
H -0.6 4.1 1.5

Product (Å), +32 kcal/mol from the start
C -0.3 -1.6 1.1
C -0.3 -1.1 -0.4
C 0.4 -2.0 -1.3
N 0.2 0.3 -0.6
C -0.5 1.3 -0.0
C 0.1 2.7 -0.1
Br 0.6 3.8 -1.6
C 0.1 2.8 1.2
O -0.4 1.6 1.5
H -0.8 -0.9 1.7
H 0.8 -1.6 1.4
H -0.7 -2.6 1.2
H -1.4 -1.0 -0.7
H 0.3 -1.7 -2.3
H 1.5 -2.1 -1.1
H -0.0 -3.0 -1.2
H 1.2 0.3 -0.4
H -1.5 1.3 -0.2
H 0.3 3.5 2.0

Bond lengths, start to saddle to product (Å; atoms in order): C5–O9 2.85, 1.94, 1.56